Isomers, calculated energies in kJ/mol (gas phase, electronic energies; best shapes found; machine-learned potential)

C=CC(=O)OCOC(F)(F)F < FC(F)(F)OCOC1=CCO1 < C=C=C(O)OCOC(F)(F)F
0, 180 ± 3, 184 ± 3

---

N#CC1=CCCCO1 < C=CCCC(=O)C#N < C=CC/C=C(\O)C#N < C=COC(C#N)C=C < N=C=C1OC[C@@H]2C[C@H]12
0, 34 ± 2, 56 ± 2, 118 ± 2, 178 ± 2

---

[BH3-][N+]#CCN(C)C < CN(C)CC1=[NH+][BH2-]1 < [BH3-][N+](=C=C)N(C)C
0, 42 ± 2, 171 ± 2

---

C=C(F)C(=O)/N=C\C < C=C/N=C(\O)C(=C)F < C=C(F)C1(O)CC=N1
0, 34 ± 2, 88 ± 2

---

CC(=O)OCC1C=C1C < CC(=O)C1=C(C)C1CO < C=C1/C(=C(\C)O)C1CO < CC1=C2[C@@H]1CO[C@]2(C)O
0, 34 ± 2, 72 ± 2, 97 ± 2

---

CC/C=C\C(=O)OCP(C)C < C/C=C\C=C(/O)OCP(C)C < CP(C)CO/C(O)=C/C1CC1 < CCC=C=C(O)OCP(C)C
0, 92 ± 3, 140 ± 3, 175 ± 3

---

C/C=N/SNC < C=CNSNC < CNC/C=[NH+]\[S-]
0, 17 ± 2, 34 ± 2

---

CCC(=S)/C=N\CN < C/C=C(\C=N\C)SN < C=N/C=C(/CC)SN < CC[C-](/C=N\C)[S+]=N
0, 5 ± 2, 27 ± 2, 89 ± 2

---

C/C=N/C(C)=C(/C)CO < C=CN/C(C)=C(/C)CO < C=CN[C@@H](C)[C@@]1(C)CO1
0, 23 ± 3, 68 ± 3

---

CC(C)(C=O)COCN < C/C(O)=C(/C)COCN < C[C@@]1(COCN)C[C@H]1O
0, 32 ± 3, 75 ± 3